Calculated reactions, lowest barriers found (electronic energies, gas phase; products apart; machine-learned potential)

From C=C/C([SiH3])=C(\CC)COC
  C/C=C([SiH3])\C(=C\C)COC   ΔE = -2.9 ± 0.7 kcal/mol; barrier 37.0 ± 0.7 kcal/mol  ([1,5] hydrogen shift)
  C=CC([SiH3])C(=C)CC.C=O   ΔE = 10.7 ± 0.7 kcal/mol; barrier 51.3 ± 0.7 kcal/mol  (loss of formaldehyde)
  C/C=C1\[SiH2]C1(CC)COC   ΔE = 13.0 ± 0.7 kcal/mol; barrier 56.4 ± 2.1 kcal/mol
  C/C=C(/[SiH3])C1(COC)CC1   ΔE = 4.3 ± 0.7 kcal/mol; barrier 61.4 ± 2.1 kcal/mol
  C=C(COC)/C([SiH3])=C\CC   ΔE = -1.8 ± 0.7 kcal/mol; barrier 71.2 ± 0.7 kcal/mol  ([1,5] shift of a group)
  COCC1CCCC=C1[SiH3]   ΔE = -23.1 ± 0.7 kcal/mol; barrier 77.2 ± 2.1 kcal/mol